Isomers by computed energy, kcal/mol (gas phase, no zero-point energy; best shapes found; from a machine-learned potential, ±0.8 kcal/mol)

NC1CON(P)C(=O)C=C1O  0.0
NC(CONP)C(=O)C=C=O  19.0
NC(CONP)C(O)=C=C=O  36.0
NC(CONP)C(=O)C#CO  54.2